[1,3] hydrogen shift, calculated barrier and reaction energy (gas phase, electronic energies; closed-shell steps only; from a machine-learned potential)

(barrier, reaction energy; kcal/mol)
- C/C(CN)=N\C(C)C → C/C(=C\N)NC(C)C: 63.3 ± 0.6, 4.9 ± 0.6
- CC(=O)C(=S)CC1CO1 → C=C(O)C(=S)CC1CO1: 69.8 ± 0.6, 4.1 ± 0.6
- N#CC(=S)CC=O → N#CC(=S)/C=C/O: 56.5 ± 0.5, -2.7 ± 0.5
- O=S([O-])Cc1ccc(Cl)cc1 → [O-]/S(O)=C/c1ccc(Cl)cc1: 41.2 ± 0.8, 25.5 ± 0.8
- NCC(=S)CCC(=O)O → NC/C(S)=C\CC(=O)O: 60.8 ± 0.6, 5.9 ± 0.6
- CC(=S)C(N)=O → CC(=S)C(=N)O: 48.6 ± 0.4, 13.1 ± 0.4
- O=S([O-])CC(F)F → [O-]/S(O)=C/C(F)F: 45.5 ± 0.5, 29.8 ± 0.5
- C#CCS(=O)[O-] → [CH-]=C=CS(=O)O: 39.0 ± 0.4, 25.8 ± 0.4
- CC(=S)c1ccc(N)cc1 → CC(=S)C1=CCC(=N)C=C1: 80.3 ± 0.7, 28.2 ± 0.7
- CC(=O)OC(C)=S → C=C(S)OC(C)=O: 61.2 ± 0.5, 8.9 ± 0.5
- S=C(CCl)CC1CO1 → S/C(=C/C1CO1)CCl: 58.3 ± 0.6, 4.2 ± 0.6
- CS(=O)CS(=O)[O-] → C[S+](O)[CH-]S(=O)[O-]: 54.9 ± 0.5, 28.4 ± 0.5
- CN(C)C1(C)CC=CC1=O → CN(C)C1(C)CC=C=C1O: 80.6 ± 0.7, 63.8 ± 0.7
- CC(=S)P(C)C → C=C([S-])[PH+](C)C: 59.5 ± 0.5, 16.3 ± 0.4
- C=CCC(C)=S → C=CCC(=C)S: 60.2 ± 0.4, 4.3 ± 0.4
- O=[N+]([O-])CC(=S)C(F)(F)F → [O-]/[N+](O)=C\C(=S)C(F)(F)F: 57.6 ± 0.7, 6.9 ± 0.7
- C=C(CC)PCCC → CCC/P=C(/C)CC: 58.5 ± 0.6, -1.6 ± 0.6
- CSCC(=S)CC#N → CSC/C(S)=C\C#N: 54.9 ± 0.6, -2.2 ± 0.6
- C=C(S)OC(=O)C(N)S → C=C(S)OC(=O)C([NH3+])[S-]: 34.0 ± 0.6, 20.5 ± 0.7
- C[C@H]1OCC(=O)[C@@H]1N=N → CC1OCC(O)=C1N=N: 79.9 ± 0.6, 1.5 ± 0.6
- S=C(Cl)CCl → S/C(Cl)=C/Cl: 57.5 ± 0.3, 6.0 ± 0.3
- S=C(Cl)CC1CCC1 → S/C(Cl)=C\C1CCC1: 65.7 ± 0.6, 5.9 ± 0.6
- [BH3-][N+](C)(C)/C=C/N → [BH3-][N+](C)(C)CC=N: 65.6 ± 0.5, -1.3 ± 0.5
- CS(=O)CC(=S)Br → [CH2-][S+](O)CC(=S)Br: 50.8 ± 0.5, 28.1 ± 0.5
- CC(=O)NCC(=S)C(F)(F)F → C/C(O)=N\CC(=S)C(F)(F)F: 47.2 ± 0.8, 13.3 ± 0.8